Computed reactant, transition state and product (gas phase, no zero-point energy; machine-learned potential, ±3 kJ/mol)

O=C(O)NC(=O)NC(F)(F)F → N=C(O)NC(F)(F)F.O=C=O (loss of carbon dioxide)

Start (Å)
N 0.89 -0.92 0.44
C -0.11 -0.09 -0.01
O -1.28 -0.42 -0.06
N 0.33 1.14 -0.41
C 0.73 -2.25 0.90
O 1.69 -2.86 1.27
O -0.51 -2.71 0.89
C -0.57 2.16 -0.80
F -1.27 1.83 -1.87
F 0.16 3.24 -1.09
F -1.43 2.49 0.16
H 1.85 -0.61 0.45
H 1.28 1.44 -0.27
H -1.11 -2.01 0.55

Saddle point (Å), 73 kJ/mol above the start
N 1.00 -0.90 0.45
C 0.10 -0.09 0.02
O -1.16 -0.43 -0.04
N 0.36 1.18 -0.42
C 0.63 -2.59 1.02
O 1.65 -3.07 1.35
O -0.57 -2.72 0.89
C -0.63 2.12 -0.79
F -1.34 1.72 -1.84
F 0.00 3.25 -1.11
F -1.48 2.38 0.19
H 1.96 -0.59 0.48
H 1.29 1.54 -0.34
H -1.19 -1.38 0.30

Product (Å), +28 kJ/mol from the start
N 1.14 -0.71 0.43
C 0.24 0.04 -0.05
O -1.03 -0.34 -0.14
N 0.42 1.32 -0.56
C 0.38 -3.31 1.27
O 1.45 -3.65 1.57
O -0.71 -3.03 0.99
C -0.63 2.22 -0.83
F -1.40 1.81 -1.83
F -0.08 3.38 -1.18
F -1.43 2.44 0.21
H 2.06 -0.28 0.42
H 1.30 1.76 -0.37
H -1.08 -1.24 0.22

Changing bonds at start, saddle and product (Å; atoms numbered as listed): N1–C5 1.42, 1.82, 2.84; O7–H14 0.98, 1.59, 1.98; O3–H14 1.71, 1.00, 0.97